Computed reactions, easiest found (gas phase, no zero-point energy; reactants and products apart)

reaction, barrier, reaction energy (kcal/mol)
NC1=C=NCC1F >> N#C[C@]1(N)C[C@@H]1F  19.6 ± 2.1  -48.6 ± 2.1
NC1=C=NCC1F >> N=C1C=NCC1F  22.3 ± 2.1  -58.1 ± 2.1
NC1=C=NCC1F >> F.NC1=C=NC=C1  50.5 ± 2.1  11.4 ± 2.1
C1=NS1.CCC1CN1 >> CC[C@H]1CN1[C@H]1NS1  22.7 ± 0.6  -29.3 ± 0.6
O=C1OC(=O)C(O)C1=O >> O=CC(=O)C(=O)O.[C-]#[O+]  51.8 ± 0.4  12.5 ± 0.4
O=C1OC(=O)C(O)C1=O >> O=C=CO.O=C=O.[C-]#[O+]  52.5 ± 0.4  18.8 ± 0.4
O=C1OC(=O)C(O)C1=O >> O=C=C(O)C(=O)C(=O)O  60.0 ± 0.4  14.1 ± 0.4
O=C1OC(=O)C(O)C1=O >> O=C=C(O)OC(=O)C=O  61.9 ± 0.4  43.9 ± 0.4